Loss of hydrogen fluoride, calculated reaction energy and barrier (electronic energies, gas phase; products apart, ions in contact; closed-shell steps only; from a machine-learned potential, ±0.6 kcal/mol)

reaction energy, barrier in kcal/mol
C/C=C/C(F)=C=O>>CC=C=C=C=O.F  +17  82
CC(C)C/N=C(\[O-])F>>CC1CN=C([O-])C1.F  -10  73
C/C=C(/C)C(F)CC=O>>C=C/C(C)=C/CC=O.F  +11  58
COC(C)(CO)CCF>>C=CC(C)(CO)OC.F  +13  62
C=C=N[C@@]1(F)N[C@H]1CC=O>>C=C=NC1=NC1CC=O.F  +22  56
CO/C=N/C(C)=C(/N)F>>CO/C=N/C(C)=C=N.F  +22  53
CC(C)[C@@H](F)[C@@H](N)P>>CC(C)/C=C(\N)P.F  +8  58
CC(C)/C(F)=C/CO>>CC(C)=C=CCO.F  +25  72
C[C@@H](CO)[C@@H](F)C=O>>C/C(=C/C=O)CO.F  +8  65
C/C=N/[C@@](C)(O)[C@@H](C)F>>C=CC(C)(O)/N=C/C.F  +18  58